Lowest calculated barriers found (electronic energies, gas phase; products apart; closed-shell steps only)

CC(=O)OC(=O)Cl
1. CC(=O)Cl.O=C=O; barrier 23.6 ± 0.5 kcal/mol   ΔE = -17.0 ± 0.5 kcal/mol
2. C=C=O.O=C(O)Cl; barrier 35.5 ± 0.5 kcal/mol   ΔE = 25.4 ± 0.5 kcal/mol
3. CC1(Cl)OC(=O)O1; barrier 60.7 ± 0.6 kcal/mol   ΔE = 7.0 ± 0.5 kcal/mol
4. C=C(O)OC(=O)Cl; barrier 76.9 ± 0.5 kcal/mol   ΔE = 20.8 ± 0.5 kcal/mol

* * *

C[C@@H]1O[C@@]2(C)CN2C1=S
1. C[C@@H]1C=NC(=S)[C@H](C)O1; barrier 30.0 ± 0.7 kcal/mol   ΔE = -11.8 ± 0.6 kcal/mol
2. [CH2-][N+]1=C(C)OC(C)C1=S; barrier 40.2 ± 0.6 kcal/mol   ΔE = 21.6 ± 2.1 kcal/mol
3. CC1=CNC(=S)C(C)O1; barrier 43.7 ± 0.6 kcal/mol   ΔE = -28.5 ± 0.7 kcal/mol
4. C=C1CN=C(S)C(C)O1; barrier 44.2 ± 0.7 kcal/mol   ΔE = -10.3 ± 0.6 kcal/mol
5. C=C1CNC(=S)C(C)O1; barrier 48.0 ± 0.7 kcal/mol   ΔE = -20.0 ± 0.6 kcal/mol
6. CC1=NCC(=S)C(C)O1; barrier 51.2 ± 0.7 kcal/mol   ΔE = -21.7 ± 0.6 kcal/mol

* * *

C/N=C1\C=C[C@@H](C)O[C@@H]1C
1. CNC1=C(C)OC(C)C=C1; barrier 70.9 ± 0.7 kcal/mol   ΔE = 2.8 ± 0.7 kcal/mol
2. C=C/C=C\C(=N/C)C(C)O; barrier 71.2 ± 0.7 kcal/mol   ΔE = 9.8 ± 0.7 kcal/mol
3. C=CC(/C=C\C(C)O)=N/C; barrier 72.7 ± 0.7 kcal/mol   ΔE = 18.7 ± 0.7 kcal/mol
4. CNC1=CC=C(C)OC1C; barrier 73.6 ± 0.7 kcal/mol   ΔE = -4.6 ± 0.7 kcal/mol
5. C/C=C/C/C(=N\C)C(C)=O; barrier 77.4 ± 0.7 kcal/mol   ΔE = -0.3 ± 0.7 kcal/mol
6. C=NC1=CC[C@@H](C)O[C@@H]1C; barrier 80.6 ± 0.7 kcal/mol   ΔE = 1.7 ± 0.7 kcal/mol